Dissociation, calculated (electronic energies, gas phase; products in contact; ±0.6 kcal/mol)

barrier, reaction energy in kcal/mol
- CN[C@H](Br)[C@](C)(O)Cl → C/[NH+]=C/C(C)(O)Cl.[Br-]: 15.9, +8.6
- NC(Cl)(CO)NO → N/C(CO)=[NH+]/O.[Cl-]: 21.1, +1.9
- C[C@H]1N[C@]1(C)NS[C@](N)(F)Br → C[C@H]1N[C@]1(C)NSC(=[NH2+])F.[Br-]: 21.5, +8.2
- NC(Cl)(CO)NO → N/C(CO)=[NH+]\O.[Cl-]: 21.9, -3.0
- CC(N)(SN)SCCl → CC(=[NH2+])SN.[S-]CCl: 37.4, +23.9